Isomers, calculated energies in kJ/mol (gas phase, no zero-point energy; best shapes found; ±2 kJ/mol)

C=C/C(Br)=N\C=O  0
C=C/N=C(/Br)C=O  45
Br[C@@]12N=CC[C@@H]1O2  50
BrC1=N[C@H]2C[C@@H]1O2  119
BrC1=N[C@H]2[CH-][C@@H]1[OH+]2  446

---

C=C1CNC=C[SiH2]1  0
C[C@]12C[C@H](C=N1)[SiH2]2  48
C=C1CC(C=N)[SiH2]1  75